Calculated barriers (electronic energies, gas phase; relative to separate molecules; closed-shell steps only; from a machine-learned potential)

{
  "reactant": "C=CC(CC)(CBr)OC",
  "reactions_kj_mol": [
    {
      "product": "C/C=C(/CC)CBr.C=O",
      "barrier": 186,
      "error": 3,
      "type": "loss of formaldehyde"
    },
    {
      "product": "C/C=C(\\CC)CBr.C=O",
      "barrier": 196,
      "error": 3,
      "type": "loss of formaldehyde"
    },
    {
      "product": "C=C/C(=C\\Br)CC.CO",
      "barrier": 275,
      "error": 3,
      "type": "loss of methanol"
    },
    {
      "product": "C=C/C(=C/Br)CC.CO",
      "barrier": 287,
      "error": 3,
      "type": "loss of methanol"
    },
    {
      "product": "C=C=C(CC)CBr.CO",
      "barrier": 321,
      "error": 3,
      "type": "loss of methanol"
    }
  ]
}

{
  "reactant": "C[C@@H]1CC=NC[C@@H]1Cl",
  "reactions_kj_mol": [
    {
      "product": "CC1C=CN=CC1.Cl",
      "barrier": 226,
      "error": 2,
      "type": "loss of hydrogen chloride"
    },
    {
      "product": "C[C@@H]1CC=N[C@@H]1CCl",
      "barrier": 295,
      "error": 2
    }
  ]
}

{
  "reactant": "CC(C=C=C=O)CN",
  "reactions_kj_mol": [
    {
      "product": "C/C=C/C=C=O.C=N",
      "barrier": 161,
      "error": 2
    },
    {
      "product": "C[C@@H]1CN[C@H]1C=C=O",
      "barrier": 189,
      "error": 2
    },
    {
      "product": "CC1C=CC(=O)NC1",
      "barrier": 228,
      "error": 2
    },
    {
      "product": "C=N.CCC=C=C=O",
      "barrier": 404,
      "error": 3
    }
  ]
}

{
  "reactant": "CC1=N/C(=C/F)CS1",
  "reactions_kj_mol": [
    {
      "product": "CC(=S)/N=C1\\CC1F",
      "barrier": 301,
      "error": 3,
      "type": "[1,5] shift of a group"
    },
    {
      "product": "F/C=C1\\CSC2CN12",
      "barrier": 330,
      "error": 9
    },
    {
      "product": "CC1[N-]/C(=C/F)C=[S+]1",
      "barrier": 390,
      "error": 9,
      "type": "hydrogen shift"
    }
  ]
}

{
  "reactant": "C=CC(=C=CN=C)CN",
  "reactions_kj_mol": [
    {
      "product": "C=N/C=C1/CC=C1CN",
      "barrier": 157,
      "error": 3,
      "type": "ring closure (ring of 4)"
    },
    {
      "product": "C=NC#C/C(=C\\C)CN",
      "barrier": 199,
      "error": 3,
      "type": "[1,5] hydrogen shift"
    },
    {
      "product": "C#CC(C=C)CN.C#N",
      "barrier": 213,
      "error": 3,
      "type": "loss of hydrogen cyanide"
    }
  ]
}

{
  "reactant": "CC(N)(SCO)/C(Br)=C\\F",
  "reactions_kj_mol": [
    {
      "product": "C/C(N)=C(/Br)CF.OC=S",
      "barrier": 137,
      "error": 3
    },
    {
      "product": "C/C(N)=C(/Br)C(F)SCO",
      "barrier": 155,
      "error": 3,
      "type": "[1,3] shift of a group"
    },
    {
      "product": "C/C(N)=C(\\Br)C(O)F.C=S",
      "barrier": 187,
      "error": 3
    },
    {
      "product": "C=O.CC(N)(S)/C(Br)=C\\F",
      "barrier": 244,
      "error": 3,
      "type": "loss of formaldehyde"
    }
  ]
}

{
  "reactant": "CC1(Cl)C=CN1.COC1=NCS1",
  "reactions_kj_mol": [
    {
      "product": "CO[C@@]1([C@H]2CN[C@@]2(C)Cl)N=CS1",
      "barrier": 166,
      "error": 4,
      "type": "addition"
    }
  ]
}

{
  "reactant": "CC1C(N)=CC1(C)C",
  "reactions_kj_mol": [
    {
      "product": "C/C=C(\\N)C=C(C)C",
      "barrier": 148,
      "error": 2,
      "type": "ring opening"
    },
    {
      "product": "C/C=C(/N)C=C(C)C",
      "barrier": 165,
      "error": 2,
      "type": "ring opening"
    },
    {
      "product": "CC1C(=N)CC1(C)C",
      "barrier": 326,
      "error": 2,
      "type": "[1,3] hydrogen shift"
    },
    {
      "product": "CCC(C)(C)C=C=N",
      "barrier": 381,
      "error": 2
    }
  ]
}